Loss of hydrogen sulfide: 6 computed examples (gas phase, no zero-point energy; products apart; closed-shell steps only)

barrier, reaction energy in kcal/mol
- N=C1CO/C(=C/S)C(S)C1 → N=C1CC=C(C=S)OC1.S: 34.3 ± 0.7, 14.4 ± 0.7
- CC(Cl)CC(O)(O)S → CC(Cl)CC(=O)O.S: 36.4 ± 0.6, -5.0 ± 0.6
- C=C1[C@H](N)CCC[C@@]1(C)S → C=C1C(C)=CCCC1N.S: 64.0 ± 2.1, 15.5 ± 0.7
- C/C=C(\CS)CC(C)Cl → C=CC(=C)CC(C)Cl.S: 54.7 ± 0.6, 18.3 ± 0.6
- C[C@H](NN)O[C@@H](O)S → CC(NN)OC=O.S: 28.1 ± 0.6, -3.6 ± 0.6
- CCN(C)C(N)CS → C=C(N)N(C)CC.S: 76.0 ± 0.6, 11.7 ± 0.6